Computed reactant, transition state and product (gas phase, no zero-point energy; ±0.6 kcal/mol)

C#COC(O)(CN)SS → C=C=O.NCC(O)=S=S (loss of ketene)

16
reactant, positions in Å
C -1.5 -1.7 2.0
C -0.7 -1.0 1.5
O 0.3 -0.2 0.9
C 0.2 0.2 -0.5
O 1.3 -0.3 -1.1
C 0.3 1.7 -0.5
N 1.5 2.3 0.2
S -1.4 -0.2 -1.2
S -1.1 -2.2 -1.7
H -2.2 -2.3 2.5
H 1.1 -1.3 -1.3
H 0.3 2.1 -1.5
H -0.6 2.1 0.0
H 1.5 1.9 1.2
H 2.3 1.9 -0.2
H -1.4 -2.7 -0.5

16
transition state, 16.1 kcal/mol above the reactant
C -1.5 -1.9 1.6
C -0.6 -1.0 1.6
O 0.3 -0.2 1.3
C 0.1 0.3 -0.7
O 1.2 -0.3 -1.1
C 0.3 1.8 -0.5
N 1.5 2.2 0.2
S -1.4 -0.3 -1.1
S -1.0 -2.3 -1.4
H -2.4 -2.2 2.1
H 0.9 -1.2 -1.3
H 0.3 2.3 -1.5
H -0.6 2.1 0.0
H 1.5 1.7 1.1
H 2.3 1.9 -0.3
H -1.2 -2.4 0.0

16
product, -28.9 kcal/mol relative to the reactant
C -1.3 -2.2 2.1
C -0.3 -1.3 1.9
O 0.5 -0.5 1.8
C 0.1 0.5 -1.3
O 1.1 -0.2 -1.6
C 0.3 2.0 -1.0
N 1.2 2.2 0.1
S -1.4 -0.2 -1.2
S -1.0 -2.1 -1.7
H -1.7 -2.4 3.1
H 0.8 -1.1 -1.7
H 0.6 2.5 -1.9
H -0.7 2.4 -0.7
H 0.9 1.7 1.0
H 2.1 1.9 -0.1
H -1.6 -2.8 1.2

Bond lengths, start to saddle to product (Å; atoms in order): O3–C4 1.47, 2.09, 3.28; S9–H16 1.34, 1.46, 3.00; C1–H16 2.68, 1.71, 1.08


C=CC(S)N/C=C/C(N)=O → C=CC=S.N/C=C/C(N)=O

20
reactant, positions in Å
C -0.1 -0.1 -1.8
C 0.2 -0.3 -0.6
N 0.2 -1.4 0.2
C 0.0 -1.4 1.6
C 1.0 -0.4 2.2
C 0.8 0.5 3.2
C -0.0 1.2 -2.5
N -0.4 1.2 -3.8
O 0.4 2.2 -1.9
S -1.7 -1.0 2.1
H -0.5 -1.0 -2.4
H 0.6 0.6 -0.0
H -0.2 -2.2 -0.3
H 0.2 -2.4 2.0
H 2.1 -0.6 1.9
H 1.6 1.1 3.6
H -0.2 0.6 3.6
H -0.5 2.1 -4.2
H -1.0 0.5 -4.2
H -1.8 0.2 1.5

20
transition state, 39.0 kcal/mol above the reactant
C -0.1 -0.1 -1.8
C -0.1 0.0 -0.5
N -0.8 -0.9 0.4
C -0.3 -1.3 1.8
C 0.7 -0.2 2.3
C 0.5 0.6 3.3
C 0.6 1.0 -2.6
N 0.4 0.9 -3.9
O 1.2 1.9 -2.1
S -1.9 -1.3 2.6
H -0.6 -0.9 -2.3
H 0.4 0.9 0.0
H -1.0 -1.7 -0.1
H 0.2 -2.2 1.7
H 1.7 -0.2 1.8
H 1.3 1.2 3.6
H -0.4 0.5 3.8
H 0.8 1.6 -4.5
H -0.2 0.3 -4.3
H -1.8 -0.6 1.0

20
product, +8.4 kcal/mol relative to the reactant
C -0.4 -0.1 -1.5
C -1.0 0.8 -0.7
N -2.3 0.8 -0.3
C 0.1 -1.3 1.4
C 0.8 -0.1 1.8
C 0.6 0.6 2.9
C 1.0 0.1 -1.8
N 1.5 -0.8 -2.7
O 1.7 1.0 -1.3
S -1.3 -1.8 2.0
H -0.9 -0.9 -1.9
H -0.4 1.6 -0.3
H -2.8 -0.1 -0.4
H 0.6 -1.9 0.7
H 1.6 0.2 1.1
H 1.2 1.5 3.1
H -0.1 0.3 3.6
H 2.5 -0.5 -3.1
H 0.9 -1.3 -3.3
H -2.5 1.3 0.6

Bond lengths, start to saddle to product (Å; atoms in order): N3–C4 1.45, 1.54, 3.58; S10–H20 1.34, 1.75, 3.54; N3–H20 2.89, 1.22, 1.00


CCC(N)/C=C\CN → CC/C=C/C=C/N.N (loss of ammonia)

22
reactant, positions in Å
C -0.8 -2.3 1.8
C -1.3 -1.1 1.0
C -0.1 -0.2 0.6
N 0.6 0.4 1.7
C -0.7 0.9 -0.3
C -0.2 1.3 -1.5
C 0.9 0.7 -2.2
N 2.0 1.7 -2.4
H -0.4 -2.0 2.7
H -0.1 -2.9 1.2
H -1.6 -3.0 2.0
H -2.0 -0.6 1.5
H -1.8 -1.5 0.1
H 0.6 -0.7 0.0
H 0.9 -0.3 2.4
H -0.1 1.1 2.2
H -1.5 1.5 0.2
H -0.7 2.1 -2.0
H 1.3 -0.2 -1.8
H 0.6 0.4 -3.2
H 1.7 2.5 -2.9
H 2.3 2.0 -1.5

22
transition state, 51.8 kcal/mol above the reactant
C -1.1 -2.2 1.9
C -1.6 -1.0 1.1
C -0.5 -0.4 0.1
N 0.7 0.0 1.0
C -0.9 0.8 -0.6
C 0.0 1.4 -1.4
C 1.3 1.0 -1.7
N 2.2 1.7 -2.6
H -0.3 -1.9 2.6
H -0.6 -2.9 1.2
H -1.9 -2.6 2.5
H -1.9 -0.2 1.7
H -2.4 -1.3 0.4
H -0.1 -1.2 -0.5
H 1.3 -0.7 1.3
H 0.4 0.6 1.7
H -1.9 1.3 -0.3
H -0.2 2.4 -1.8
H 1.3 0.6 0.3
H 1.6 -0.0 -1.5
H 1.8 1.9 -3.5
H 2.4 2.6 -2.2

22
product, +3.0 kcal/mol relative to the reactant
C -1.5 -2.1 1.3
C -2.1 -1.0 0.5
C -1.2 -0.3 -0.4
N 1.6 -0.1 2.1
C -0.8 1.0 -0.4
C 0.2 1.6 -1.2
C 1.3 1.0 -1.7
N 2.3 1.5 -2.4
H -0.6 -1.8 1.8
H -1.2 -2.9 0.5
H -2.2 -2.6 2.0
H -2.5 -0.2 1.2
H -3.0 -1.3 -0.0
H -0.7 -1.0 -1.2
H 2.4 0.4 2.0
H 1.1 0.2 2.9
H -1.3 1.6 0.4
H 0.1 2.6 -1.5
H 1.0 0.2 1.3
H 1.5 -0.0 -1.4
H 2.9 0.9 -3.0
H 2.0 2.4 -3.0

Changing bonds at start, saddle and product (Å; atoms numbered as listed): C3–N4 1.47, 1.60, 3.70; C7–H19 1.09, 2.01, 3.08; N4–H19 3.63, 1.05, 1.01